Calculated barriers (electronic energies, gas phase; relative to separate molecules)

{
 "reactant": "O=C(S)CO/C=N/S",
 "reactions_kcal_mol": [
  {
   "product": "OC(=S)CO/C=N/S",
   "barrier": 33.3,
   "error": 0.6,
   "type": "[1,3] hydrogen shift"
  },
  {
   "product": "O=C(S)CO/C=[NH+]/[S-]",
   "barrier": 52.9,
   "error": 0.6,
   "type": "[1,2] hydrogen shift"
  },
  {
   "product": "CO/C=N/S.O=C=S",
   "barrier": 75.9,
   "error": 0.6
  },
  {
   "product": "O=C=S.[CH2-][OH+]/C=N/S",
   "barrier": 78.5,
   "error": 0.6
  }
 ]
}


{
 "reactant": "C/C(=C/F)NO.CN1SC([O-])=C=[S+]1",
 "reactions_kcal_mol": [
  {
   "product": "C/C(=C/F)NOC1SN(C)SC1=O",
   "barrier": 4.3,
   "error": 0.9,
   "type": "addition"
  },
  {
   "product": "C=C(NO)C(F)S/C(O)=[C-]\\[S+]=N\\C",
   "barrier": 68.5,
   "error": 0.9
  }
 ]
}


{
 "reactant": "COC(=O)OS.C[C@@H]1C[C@]1(N)F",
 "reactions_kcal_mol": [
  {
   "product": "CO.C[C@@H]1C[C@@]1(F)NC(=O)OS",
   "barrier": 46.3,
   "error": 0.8
  },
  {
   "product": "COC(=O)C[C@@H](C)[C@@](N)(F)OS",
   "barrier": 53.3,
   "error": 0.8
  },
  {
   "product": "CC(C)CC(=N)F.O=C(O)OS",
   "barrier": 88.3,
   "error": 0.9
  }
 ]
}


{
 "reactant": "CNC1C=CCN(OC)C1",
 "reactions_kcal_mol": [
  {
   "product": "C=C/C=C/NC.C=NOC",
   "barrier": 50.7,
   "error": 0.7,
   "type": "retro-[4+2] cycloaddition"
  },
  {
   "product": "CNC1C=CC=NC1.CO",
   "barrier": 56.6,
   "error": 0.7,
   "type": "loss of methanol"
  },
  {
   "product": "CN.CON1C=CC=CC1",
   "barrier": 57.3,
   "error": 0.7,
   "type": "loss of methylamine"
  }
 ]
}


{
 "reactant": "NC#CC1(S)C[SiH2]C1",
 "reactions_kcal_mol": [
  {
   "product": "N[C]C1SC12C[SiH2]C2",
   "barrier": 44.4,
   "error": 0.7
  },
  {
   "product": "N/C=C1\\SC12C[SiH2]C2",
   "barrier": 63.1,
   "error": 2.1
  },
  {
   "product": "C[SiH2]CC(=S)C#CN",
   "barrier": 66.5,
   "error": 0.6
  },
  {
   "product": "N=C=CC1(S)C[SiH2]C1",
   "barrier": 74.0,
   "error": 0.6
  }
 ]
}


{
 "reactant": "COBC(O)=C=C=S",
 "reactions_kcal_mol": [
  {
   "product": "COBC(=O)C=C=S",
   "barrier": 40.2,
   "error": 0.6,
   "type": "[1,3] hydrogen shift"
  },
  {
   "product": "COB1SC#CC1O",
   "barrier": 58.1,
   "error": 0.6
  },
  {
   "product": "OC1BOCSC#C1",
   "barrier": 64.9,
   "error": 2.1
  }
 ]
}